Loss of carbon dioxide, calculated (electronic energies, gas phase; products apart; closed-shell steps only; ±0.6 kcal/mol)

(reaction energy, barrier; kcal/mol)
CSC(Cl)(C=O)C(=O)O → CS/C(Cl)=C\O.O=C=O: -8, 27
C#C/C(=N/O)C(=O)O → C=C=C=NO.O=C=O: 0, 53
CCC1=C(C(=O)O)CC1 → CCC1=CCC1.O=C=O: 0, 68
CCC(C)(CN)C(=O)O → CCC(C)CN.O=C=O: -4, 78
N=C=NCCC(=O)O → CCN=C=N.O=C=O: -4, 79
N=C=NCC(=O)O → CN=C=N.O=C=O: -6, 80